Calculated reactions, lowest barriers found (electronic energies, gas phase; relative to separate molecules; ±0.03 eV)

{
  "reactant": "CC(O)OP.N[C@@]1(F)O[C@H]1O",
  "reactions_ev": [
    {
      "product": "C[C@H](O)OPO[C@@H](O)[C@H](N)F",
      "barrier": 1.15,
      "reaction_energy": -2.12
    }
  ]
}